Calculated reactions, lowest barriers found (electronic energies, gas phase; reactants and products apart; closed-shell steps only; from a machine-learned potential)

# C/C=C/C=N/O.CC(S)/C=C\O

| product | barrier (kJ/mol) | reaction energy (kJ/mol) | kind |
|---|---|---|---|
| C[C@H](C/C=N/O)[C@@H](C=O)[C@@H](C)S | 168 ± 4 | -98 ± 4 | addition |
| C/C=C/[C@@H](N=O)[C@@H](CO)[C@@H](C)S | 196 ± 4 | 10 ± 4 | addition |

---

# NC(F)O/N=C/P

| product | barrier (kJ/mol) | reaction energy (kJ/mol) | kind |
|---|---|---|---|
| F.N=CO/N=C/P | 163 ± 2 | 55 ± 2 | loss of hydrogen fluoride |
| NC(F)ONC=P | 200 ± 2 | 35 ± 2 | [1,3] hydrogen shift |
| N=CF.O/N=C/P | 231 ± 2 | 77 ± 2 |  |
| N=CF.O=NCP | 248 ± 2 | 129 ± 2 |  |

---

# CC1CC=C(S)C(N)=N1

| product | barrier (kJ/mol) | reaction energy (kJ/mol) | kind |
|---|---|---|---|
| C=C/C(S)=C(N)\N=C\C | 189 ± 3 | 93 ± 3 | ring opening |
| CC1=NC(N)=C(S)CC1 | 191 ± 3 | 2 ± 3 | [1,5] hydrogen shift |
| CC1CC=C(S)C(=N)N1 | 193 ± 3 | -1 ± 3 | [1,3] hydrogen shift |
| CC1C=CC(S)=C(N)N1 | 202 ± 3 | 23 ± 3 | [1,5] hydrogen shift |
| CC1CCC(=S)C(N)=N1 | 246 ± 3 | -9 ± 3 | [1,3] hydrogen shift |
| CC1CC=NC(N)=C1S | 270 ± 3 | 21 ± 3 | [1,5] shift of a group |
| CC1CC=C([S-])C(N)=[NH+]1 | 291 ± 3 | 16 ± 3 | [1,4] hydrogen shift |
| C=CC(S)C(=N)/N=C/C | 368 ± 3 | 113 ± 3 |  |
| CC(C/C=C/S)N=C=N | 385 ± 3 | 100 ± 3 |  |

---

# C=C1CNC(C)(N)C1

| product | barrier (kJ/mol) | reaction energy (kJ/mol) | kind |
|---|---|---|---|
| C=C(C)CNC(C)=N | 216 ± 2 | -1 ± 2 |  |
| C=C(CN)CC(C)=N | 228 ± 2 | 28 ± 2 |  |
| C=C1CN=C(C)C1.N | 239 ± 2 | 28 ± 2 | loss of ammonia |
| C=C1C=C(C)NC1.N | 265 ± 2 | 36 ± 2 | loss of ammonia |
| C=C(C)CNC(=C)N | 288 ± 2 | 41 ± 2 |  |
| C.C=C1CN=C(N)C1 | 348 ± 2 | 15 ± 2 | loss of methane |
| C[C@@]12CN1[C@](C)(N)C2 | 368 ± 2 | 99 ± 2 |  |

---

# NC(=C=C=O)NP

| product | barrier (kJ/mol) | reaction energy (kJ/mol) | kind |
|---|---|---|---|
| N/C(C=C=O)=N\P | 155 ± 2 | -29 ± 2 | [1,3] hydrogen shift |
| N=C(C=C=O)NP | 176 ± 2 | -28 ± 2 | [1,3] hydrogen shift |
| [NH3+]/C(C#C[O-])=N/P | 204 ± 2 | 127 ± 2 | [1,3] hydrogen shift |
| N=C(C#C[O-])[NH2+]P | 218 ± 2 | 146 ± 2 | [1,3] hydrogen shift |
| N/C(C#CO)=N\P | 232 ± 2 | 114 ± 2 | [1,5] hydrogen shift |
| NC1=C=COPN1 | 233 ± 9 | 33 ± 2 |  |
| N=C(C#CO)NP | 243 ± 2 | 104 ± 2 | [1,5] hydrogen shift |

---

# CC1(F)ONCC(O)=C1N

| product | barrier (kJ/mol) | reaction energy (kJ/mol) | kind |
|---|---|---|---|
| CC1=C(N)C(=O)CNO1.F | 176 ± 3 | 22 ± 3 | loss of hydrogen fluoride |
| C/C(F)=C(/N)C(O)CN=O | 286 ± 3 | 108 ± 3 |  |
| C[C@@]1(F)O[N-]C[C@@H](O)C1=[NH2+] | 326 ± 9 | 247 ± 9 | hydrogen shift |
| C.NC1=C(F)ONC=C1O | 389 ± 3 | 146 ± 3 | loss of methane |

---

# C[C@@H]1[C@H](O)CC[C@H]1S

| product | barrier (kJ/mol) | reaction energy (kJ/mol) | kind |
|---|---|---|---|
| CC[C@@H](O)[C@@H](C)C=S | 306 ± 2 | 62 ± 2 |  |
| CCC(S)CCC=O | 355 ± 2 | 29 ± 2 |  |

---

# CN[C@@](O)(OC)[C@@H](N)C(N)=O

| product | barrier (kJ/mol) | reaction energy (kJ/mol) | kind |
|---|---|---|---|
| CNC(=O)OC.N/C([O-])=C/[NH3+] | 148 ± 3 | 157 ± 3 |  |
| C/N=C(\OC)C(N)C(N)=O.O | 211 ± 3 | 61 ± 3 | loss of water |
| CN[C@@](O)(OC)[C@@H](N)C(=N)O | 229 ± 3 | 64 ± 3 | [1,3] hydrogen shift |
| CNC(O)(OC)/C(N)=C(/N)O | 267 ± 3 | 91 ± 3 |  |
| CNC(O)(OC)/C(N)=C(\[NH3+])[O-] | 336 ± 3 | 156 ± 3 | [1,3] hydrogen shift |

---

# O=C=C1OCCCC=C1CO

| product | barrier (kJ/mol) | reaction energy (kJ/mol) | kind |
|---|---|---|---|
| OC1=C2OCCCC=C2CO1 | 167 ± 2 | -68 ± 2 |  |
| O=C1OCC2=CCCCOC12 | 189 ± 2 | -137 ± 2 |  |
| O=CC1=C(CO)C=CCCO1 | 256 ± 2 | -45 ± 2 | [1,5] hydrogen shift |
| C=CC/C=C(/CO)C(O)=C=O | 281 ± 2 | 47 ± 2 |  |
| O=C1OCC2=C1OCCCC2 | 285 ± 2 | -183 ± 2 |  |
| C=COC(=C=O)C(C=C)CO | 318 ± 2 | 99 ± 2 |  |

---

# CCN(C)C(=O)/N=C\N(C)N

| product | barrier (kJ/mol) | reaction energy (kJ/mol) | kind |
|---|---|---|---|
| C=[N+](N)[CH-]/N=C(\O)N(C)CC | 285 ± 3 | 211 ± 3 |  |
| CCN(C)/C(=N/C=N/N)OC | 306 ± 3 | 101 ± 3 | [1,5] shift of a group |
| CCN(C)C(=O)N1[C]N1C.N | 421 ± 3 | 298 ± 3 | loss of ammonia |

---

# C=NC(C)(CO)N(C)COC

| product | barrier (kJ/mol) | reaction energy (kJ/mol) | kind |
|---|---|---|---|
| C/N=C(\C)CO.C=NCOC | 218 ± 3 | 49 ± 3 |  |
| C/N=C(/C)N(C)COC.C=O | 218 ± 3 | 59 ± 3 | loss of formaldehyde |
| C=NC(C)(CO)N(C)C.C=O | 335 ± 3 | 57 ± 3 | loss of formaldehyde |
| COCN1CCNC1(C)CO | 377 ± 3 | -59 ± 3 |  |
| C=NC(C)N(C)COC.C=O | 405 ± 3 | 84 ± 3 | loss of formaldehyde |
| C.C=N/C(=C/O)N(C)COC | 449 ± 9 | 56 ± 3 | loss of methane |

---

# CC[C@@H](Cl)C[C@](C)(N)O

| product | barrier (kJ/mol) | reaction energy (kJ/mol) | kind |
|---|---|---|---|
| CCC(Cl)CC(C)=O.N | 183 ± 3 | 28 ± 3 | loss of ammonia |
| CCC(Cl)CC(C)=N.O | 234 ± 3 | 54 ± 3 | loss of water |
| CC(N)=O.CCC(C)Cl | 323 ± 3 | -12 ± 3 |  |